Calculated relative energies of isomers, eV (gas phase, electronic energies; best shapes found)

CC(=O)C(C)(C)CO  0.00
CC1(C)COCC1O  0.42 ± 0.01
C=C(O)C(C)(C)CO  0.54 ± 0.01

C[C@H]1CC=NC[C@@H]1CO  0.00
OCC1CCCC=NC1  0.19 ± 0.03
OCC1=CCCCNC1  0.47 ± 0.03
C=CNCC1CCOC1  0.69 ± 0.03
C=CNCC(C=C)CO  1.03 ± 0.03

CC[SiH](Cl)SC  0.00
CS[SiH2]C(C)Cl  1.78 ± 0.02
CC(Cl)[SiH2]CS  2.39 ± 0.02

C=C[C@H]1C[C@@H](C)C1(C)C  0.00
C=C(C)C(C)CC1CC1  0.22 ± 0.02
CC1CC2(CC2)C1(C)C  0.29 ± 0.02
CC(C)C(C)CC1=CC1  1.29 ± 0.02

CCCC(=O)N=C=O  0.00
O=C(O)N=C1CCC1  0.87 ± 0.02
O=C=NC1(O)CCC1  0.96 ± 0.02

CCOC(O)(CC)/C(S)=C/Cl  0.00
CCOC(O)(CC)C(=S)CCl  0.12 ± 0.03
CCO[C@]1(CC)O[C@]1(S)CCl  0.61 ± 0.03